Calculated barriers (gas phase, electronic energies; relative to separate molecules; closed-shell steps only)

# CC#CCCF.CC#CSC=O
→ C=C=C(CCF)C(O)SC#CC: activation energy 34.2 ± 0.8 kcal/mol  (addition)


# CC(Cl)C1=C(N)OCC1=S
→ CC(Cl)/C(C(N)=O)=C1/CS1: activation energy 26.8 ± 0.7 kcal/mol  ([1,5] shift of a group)
→ CC(Cl)C1=C([S-])C[OH+]C1=N: activation energy 68.1 ± 0.7 kcal/mol  ([1,3] hydrogen shift)
→ C.N=C1OCC(=S)/C1=C\Cl: activation energy 81.6 ± 0.7 kcal/mol  (loss of methane)
→ C.N=C1OCC(=S)/C1=C/Cl: activation energy 85.0 ± 0.7 kcal/mol  (loss of methane)


# O=C1COC(C[SiH3])S1
→ O=C(S)CO/C=C/[SiH3]: activation energy 58.2 ± 0.6 kcal/mol
→ O=CCOC(=S)C[SiH3]: activation energy 67.9 ± 0.6 kcal/mol
→ O=C1COC(S)C[SiH2]1: activation energy 68.7 ± 0.6 kcal/mol
→ OC1=COC(C[SiH3])S1: activation energy 79.4 ± 0.6 kcal/mol  ([1,3] hydrogen shift)


# O=C1C[C@H]2COCC[C@@H]2S1
→ O=CCC1COCCC1=S: activation energy 78.7 ± 0.7 kcal/mol
→ OC1=C[C@H]2COCC[C@@H]2S1: activation energy 80.8 ± 0.7 kcal/mol  ([1,3] hydrogen shift)
→ C=C1CC(=O)SC1CCO: activation energy 81.5 ± 0.7 kcal/mol
→ C=C[C@@H]1SC(=O)C[C@H]1CO: activation energy 84.0 ± 0.7 kcal/mol
→ OC(=S)CC1=CCCOC1: activation energy 87.7 ± 2.1 kcal/mol
→ O=C1C[C@H]2COC[C@@H]2CS1: activation energy 98.7 ± 2.1 kcal/mol
→ OC(=S)CC1C=CCOC1: activation energy 106.8 ± 0.7 kcal/mol


# C/C(=C/CCl)C(C)C
→ C=CC(C)=C(C)C.Cl: activation energy 43.9 ± 0.6 kcal/mol  (loss of hydrogen chloride)
→ C=CC(C)(Cl)C(C)C: activation energy 49.9 ± 0.6 kcal/mol  ([1,3] shift of a group)
→ C=CC(=C)C(C)C.Cl: activation energy 52.9 ± 0.6 kcal/mol  (loss of hydrogen chloride)


# CC#C[C@H](S)[C@]1(C)CO1
→ CC#C[C@H](S)[C@@H](C)C=O: activation energy 58.3 ± 2.1 kcal/mol


# CCC1=CC(S)N(C)C1
→ CCC1=CC([S-])[NH+](C)C1: activation energy 26.5 ± 0.6 kcal/mol  ([1,3] hydrogen shift)
→ CCC1=C=CN(C)C1.S: activation energy 56.5 ± 0.6 kcal/mol  (loss of hydrogen sulfide)
→ CC[C@H]1CN(C)[C@@H]2S[C@H]12: activation energy 57.1 ± 0.6 kcal/mol
→ C=C(CC)C(S)/C=N/C: activation energy 63.2 ± 0.7 kcal/mol
→ CCC1C=C[N+](C)=C1.[SH-]: activation energy 65.6 ± 0.6 kcal/mol
→ CCC1=CC(S)[NH+](C)[CH-]1: activation energy 71.2 ± 0.7 kcal/mol  ([1,2] hydrogen shift)


# O=NC1CC=C(O)C1
→ O[C@]12C=C[C@H](C1)NO2: activation energy 36.6 ± 0.6 kcal/mol
→ C=CC1(O)CC=NO1: activation energy 40.5 ± 0.6 kcal/mol  ([3,3] sigmatropic shift)
→ O=C1C[C@H]2C[C@@H]1N2O: activation energy 42.6 ± 0.6 kcal/mol
→ C=C(O)C1CC=NO1: activation energy 50.3 ± 0.6 kcal/mol  ([3,3] sigmatropic shift)
→ O=NC1CCC(=O)C1: activation energy 64.6 ± 0.6 kcal/mol  ([1,3] hydrogen shift)
→ CC(CC=C=O)N=O: activation energy 87.0 ± 0.6 kcal/mol